Computed activation energies (electronic energies, gas phase)

C=C[C@@H]1[C@H](O)[C@@H]1S
→ C/C=C\C(O)C=S: Ea = 18.8 ± 0.5 kcal/mol
→ C/C=C/C(O)C=S: Ea = 27.8 ± 0.5 kcal/mol
→ C/C=C/C(S)C=O: Ea = 37.3 ± 0.5 kcal/mol
→ C=C/C=C\C=O.S: Ea = 43.9 ± 0.7 kcal/mol
→ OC(C=S)C1CC1: Ea = 67.0 ± 2.1 kcal/mol

C[NH+]1[BH-]2COCC21N
→ C[NH2+][BH-]1COC=C1N: Ea = 37.0 ± 0.6 kcal/mol
→ C=[NH+][BH-]1COCC1N: Ea = 40.9 ± 0.6 kcal/mol
→ C[NH2+][BH-]1COCC1=N: Ea = 55.9 ± 0.6 kcal/mol
→ CN[B-]1(C)OCC1=[NH2+]: Ea = 68.0 ± 0.6 kcal/mol
→ C/N=C1/COC[BH-]1[NH3+]: Ea = 77.2 ± 0.6 kcal/mol
→ COC[BH-]1C(=N)[NH+]1C: Ea = 104.8 ± 0.6 kcal/mol